Computed barriers for different R in [R]c1ccco1 with methylborane (addition) (gas phase, electronic energies; relative to separate molecules; lowest routes found; ±3 kJ/mol)

R = dihydroxyboryl: BC.OB(O)c1ccco1 → CB[C@H]1C=CO[C@@H]1B(O)O

| R | barrier (kJ/mol) | reaction energy (kJ/mol) |
|---|---|---|
| hydroxy | 18 | -93 |
| carboxy | 55 | -55 |
| ethyl | 23 | -65 |
| dihydroxyboryl | 68 | -38 |
| H | 31 | -64 |
| methoxymethyl | 27 | -65 |
| fluoromethyl | 39 | -67 |